Calculated reaction path (gas phase, no zero-point energy; ±1.8 kJ/mol)

N#CC1=COC1=O → N#CC(=C=O)C=O (ring opening)

Reactant (Å):
N -1.2 1.4 -2.1
C -0.7 0.9 -1.2
C -0.2 0.1 -0.1
C -0.0 0.3 1.2
O 0.7 -0.9 1.5
C 0.6 -1.2 0.0
O 1.0 -2.1 -0.5
H -0.3 1.0 2.0

Transition state (Å), 9 kJ/mol above it:
N -1.2 1.4 -2.0
C -0.7 0.8 -1.2
C -0.1 0.1 -0.1
C 0.0 0.2 1.2
O 0.6 -0.8 1.6
C 0.5 -1.2 -0.1
O 1.0 -2.1 -0.6
H -0.3 1.0 1.9

Product (Å), at -59 kJ/mol:
N -1.2 1.6 -1.7
C -0.7 0.8 -1.0
C -0.0 -0.1 -0.1
C 0.1 0.2 1.3
O 0.6 -0.6 2.1
C 0.5 -1.2 -0.6
O 1.0 -2.2 -0.9
H -0.4 1.1 1.7

Bond lengths, start to saddle to product (Å; atoms in order): O5–C6 1.47, 1.74, 2.75


CC#C[C@@H]1CC[C@H]1C=O → CC1=C=CCC/C=C/O1 ([3,3] sigmatropic shift)

Reactant (Å):
C -1.1 1.2 -0.9
C -0.3 2.3 -0.1
C 0.5 1.2 0.6
C -0.6 0.2 0.2
C 0.8 1.3 2.0
O 1.9 1.3 2.6
C -0.3 -1.1 -0.2
C 0.1 -2.3 -0.5
C 0.5 -3.6 -0.9
H -2.2 1.3 -1.0
H -0.6 1.0 -1.8
H 0.2 3.1 -0.6
H -1.0 2.8 0.6
H 1.4 1.0 0.0
H -1.4 0.2 1.0
H -0.1 1.5 2.7
H 0.5 -4.3 -0.1
H 1.4 -3.6 -1.4
H -0.3 -4.0 -1.6

Transition state (Å), 194 kJ/mol above it:
C -1.3 1.3 -1.2
C -0.6 2.3 -0.3
C 0.5 1.3 0.2
C -1.2 0.1 -0.3
C 0.7 0.6 1.3
O 1.3 -0.5 1.3
C -0.6 -1.1 -0.4
C 0.4 -1.8 0.1
C 1.2 -3.0 0.4
H -2.3 1.5 -1.5
H -0.7 1.1 -2.1
H -0.2 3.2 -0.8
H -1.2 2.6 0.5
H 1.1 0.9 -0.7
H -1.9 0.1 0.5
H 0.1 0.8 2.2
H 1.1 -3.3 1.4
H 2.2 -2.8 0.1
H 0.8 -3.8 -0.2

Product (Å), at +75 kJ/mol:
C -1.3 1.1 -1.1
C -0.4 2.1 -0.3
C 0.8 1.4 0.2
C -1.6 -0.1 -0.2
C 0.7 0.7 1.3
O 1.3 -0.6 1.3
C -0.7 -1.0 0.1
C 0.5 -1.4 0.5
C 1.2 -2.7 0.2
H -2.2 1.5 -1.4
H -0.7 0.8 -2.0
H -0.2 3.0 -0.9
H -1.0 2.5 0.6
H 1.4 1.0 -0.6
H -2.6 -0.2 0.2
H 0.1 0.9 2.2
H 1.3 -3.3 1.1
H 2.2 -2.5 -0.2
H 0.6 -3.3 -0.5

Changing bonds at start, saddle and product (Å; atoms numbered as listed): C3–C4 1.56, 2.14, 2.82; O6–C8 5.01, 1.90, 1.40